Loss of ketene, calculated (gas phase, no zero-point energy; products apart; closed-shell steps only; ±0.6 kcal/mol)

barrier, reaction energy in kcal/mol
C=C(O)N(O)C(=S)CC → C=C=O.CC/C(S)=N\O: 21.6, 16.1
C=NBC(C)=O → B=NC.C=C=O: 63.7, 21.1
CC(=O)c1c[n+](C)[c-]n1C → C=C=O.Cn1[c-][n+](C)cc1: 82.3, 32.9
C=NC(CF)C(C)=O → C/N=C/CF.C=C=O: 69.7, 26.4
C[BH-](C)OC(=[OH+])CCC(C)=O → C=C=O.CCC(=[OH+])O[BH-](C)C: 98.8, 25.0
C=COC(N)(Br)C=O → C=C=O.N/C(Br)=C\O: 57.2, 13.7